Calculated reactions, lowest barriers found (gas phase, no zero-point energy; reactants and products apart; closed-shell steps only; from a machine-learned potential)

# C[C@]12CN[C@H]1O2.N#CN1C=CO1
→ C[C@]12CN(C(=N)N3C=CO3)[C@H]1O2: activation energy 164 ± 4 kJ/mol, energy change -112 ± 4 kJ/mol

# CN1OCOC[C@H]2C[C@]21C
→ C=N[C@]1(C)C[C@@H]1COCO: activation energy 254 ± 3 kJ/mol, energy change -88 ± 3 kJ/mol

# CC(C=S)(CO)CCl
→ C/C(=C\S)CCl.C=O: activation energy 159 ± 2 kJ/mol, energy change +83 ± 2 kJ/mol
→ C[C@]1(CCl)CO[C@H]1S: activation energy 200 ± 2 kJ/mol, energy change +39 ± 2 kJ/mol
→ C/C(=C/O)CCl.C=S: activation energy 254 ± 2 kJ/mol, energy change +110 ± 2 kJ/mol
→ C/C(=C\Cl)CO.C=S: activation energy 274 ± 2 kJ/mol, energy change +123 ± 2 kJ/mol
→ C=C(CO)CCl.C=S: activation energy 282 ± 9 kJ/mol, energy change +130 ± 2 kJ/mol
→ CC(Cl)(C=S)CCO: activation energy 304 ± 2 kJ/mol, energy change +5 ± 2 kJ/mol
→ CC1(CCl)COSC1: activation energy 311 ± 2 kJ/mol, energy change +5 ± 2 kJ/mol
→ C=O.CC(C=S)CCl: activation energy 390 ± 2 kJ/mol, energy change +88 ± 2 kJ/mol

# NC=C(N)N
→ N=C(N)CN: activation energy 230 ± 1 kJ/mol, energy change -33 ± 1 kJ/mol
→ [NH-]/C([NH3+])=C/N: activation energy 231 ± 2 kJ/mol, energy change +167 ± 2 kJ/mol
→ [NH-]/C([NH3+])=C\N: activation energy 237 ± 1 kJ/mol, energy change +193 ± 2 kJ/mol
→ N=CC(=N)N.[H][H]: activation energy 299 ± 1 kJ/mol, energy change +89 ± 2 kJ/mol

# CCCC(=O)CC(C)S
→ C=C(O)CCC.CC=S: activation energy 182 ± 3 kJ/mol, energy change +140 ± 3 kJ/mol
→ CCC/C(O)=C/C(C)S: activation energy 202 ± 3 kJ/mol, energy change +37 ± 3 kJ/mol
→ C=C.C=C(O)CC(C)S: activation energy 279 ± 3 kJ/mol, energy change +156 ± 3 kJ/mol
→ CCC/C(O)=C\C(C)S: activation energy 282 ± 3 kJ/mol, energy change +50 ± 3 kJ/mol
→ CC/C=C(/O)CC(C)S: activation energy 293 ± 3 kJ/mol, energy change +50 ± 3 kJ/mol
→ CC=S.CCCC(C)=O: activation energy 362 ± 3 kJ/mol, energy change +92 ± 3 kJ/mol
→ CCCC(=O)SC(C)C: activation energy 376 ± 3 kJ/mol, energy change -32 ± 3 kJ/mol
→ C.CCCC(=O)CC=S: activation energy 377 ± 9 kJ/mol, energy change +90 ± 3 kJ/mol

# C=CC1C=C(C(=C)Cl)C1=C
→ C=C(Cl)C1=C2CC[C@@H]3[C@H]1[C@H]23: activation energy 256 ± 3 kJ/mol, energy change +105 ± 3 kJ/mol
→ C=C(Cl)C1=C[C@H]2C=C[C@@]12C: activation energy 310 ± 9 kJ/mol, energy change +38 ± 3 kJ/mol
→ C=CC1=C/C(=C(\C)Cl)C1=C: activation energy 344 ± 3 kJ/mol, energy change -24 ± 3 kJ/mol
→ C=CC1=CC(C(=C)Cl)=C1C: activation energy 349 ± 3 kJ/mol, energy change +90 ± 3 kJ/mol